Calculated reaction energies (gas phase, electronic energies; relative to separate molecules; ±0.8 kcal/mol)

reactant: C[CH:2](C)N=[CH2:1].S=[C:3]=[C:4]1CCC1
product: C[C:2](C)=N[CH2:1][C:4]1([CH:3]=S)CCC1
bonds: broken C2–H5; formed C1–C4, H5–C3
reaction energy: -32.3 kcal/mol

reactant: C[CH:2](C)N=[CH2:1].S=[C:3]=[C:4]1CCC1
product: C[C:2](C)=N[CH2:1][C:3](=S)[CH:4]1CCC1
bonds: broken C2–H5; formed C1–C3, H5–C4
reaction energy: -34.1 kcal/mol

reactant: CC(C)[N:2]=[CH2:1].S=[C:3]=C1CC[CH2:4]1
product: CC(C)[NH:2][CH2:1][C:3](=S)C1=[CH:4]CC1
bonds: broken C4–H5; formed C1–C3, N2–H5
reaction energy: -25.3 kcal/mol


reactant: C1OC(=[C:3]=[NH:2])S1.NOC(O)(F)[OH:1]
product: NOC(O)(F)[O:1]/[C:3](=C1/OCS1)[NH2:2]
bonds: broken O1–H4; formed O1–C3, H4–N2
reaction energy: -29.5 kcal/mol